Calculated relative energies of isomers, kcal/mol (electronic energies, gas phase; best shapes found; from a machine-learned potential, ±0.8 kcal/mol)

O=C(C[N+](=O)[O-])OCC(F)F < O=NOCC(=O)OCC(F)F < O=C(/C=[N+](/[O-])O)OCC(F)F < O=C(/C=[N+](\[O-])O)OCC(F)F < C=[N+]([O-])OC(=O)OCC(F)F
0.0, 0.6, 11.2, 12.0, 15.8